Lowest calculated barriers found (electronic energies, gas phase; products apart, ions in contact; closed-shell steps only; from a machine-learned potential)

**OC12ON=CNC1=C(Br)O2**

| product | reaction energy (kJ/mol) | barrier (kJ/mol) |
|---|---|---|
| O=C(Br)C1=C(O)ON=CN1 | -203 ± 3 | 20 ± 3 |
| O=C1OC(Br)=C1N/C=N\O | -38 ± 3 | 171 ± 3 |

---

**CCSC(N)(Cl)OC**

| product | reaction energy (kJ/mol) | barrier (kJ/mol) |
|---|---|---|
| CCSC(=N)OC.Cl | 11 ± 2 | 38 ± 2 |
| CCS.COC(=N)Cl | 40 ± 2 | 199 ± 2 |
| CCSC(N)=O.CCl | -74 ± 2 | 234 ± 2 |
| CCSC(=N)Cl.CO | 42 ± 2 | 238 ± 2 |
| CC[S+](C)C(N)=O.[Cl-] | -21 ± 2 | 260 ± 2 |

---

**CCC(CC)(CN)CN**

| product | reaction energy (kJ/mol) | barrier (kJ/mol) |
|---|---|---|
| C=N.CCC(CC)CN | 89 ± 3 | 431 ± 3 |
| C.C=C(CC)CN.C=N | 164 ± 3 | 451 ± 3 |

---

**NCCCN1CC(N)C1**

| product | reaction energy (kJ/mol) | barrier (kJ/mol) |
|---|---|---|
| C=CN.C=NCCCN | 43 ± 3 | 268 ± 9 |
| C=CCN.NC1CNC1 | 95 ± 3 | 295 ± 3 |
| C=CCN1CC(N)C1.N | 67 ± 3 | 300 ± 3 |
| C=N.CCN1CC(N)C1 | 88 ± 3 | 440 ± 3 |

---

**CC(C)(Cl)CNCS**

| product | reaction energy (kJ/mol) | barrier (kJ/mol) |
|---|---|---|
| CC(C)(Cl)C[NH2+]C[S-] | 81 ± 2 | 124 ± 2 |
| C=NCC(C)(C)Cl.S | 70 ± 2 | 180 ± 2 |
| CC(C)=CNCS.Cl | 73 ± 2 | 219 ± 2 |
| C=C(C)CNCS.Cl | 96 ± 2 | 220 ± 2 |
| CC(C)(Cl)/C=N/CS.[H][H] | 127 ± 2 | 426 ± 2 |

---

**CC(C)=C(C)N(C)CCF**

| product | reaction energy (kJ/mol) | barrier (kJ/mol) |
|---|---|---|
| C/N=C(\C)C(C)C.C=CF | 47 ± 3 | 224 ± 3 |
| C=CF.CNC(C)=C(C)C | 70 ± 3 | 291 ± 3 |

---

**CCO[C@@]1(CC)C[C@H]1C**

| product | reaction energy (kJ/mol) | barrier (kJ/mol) |
|---|---|---|
| C/C=C1/CC1C.CCO | 114 ± 2 | 345 ± 2 |
| CCCC[C@]1(O)C[C@H]1C | -29 ± 2 | 462 ± 9 |

---

**O=C1CN2C=C2C1=O**

| product | reaction energy (kJ/mol) | barrier (kJ/mol) |
|---|---|---|
| O=C=C1C=NCC1=O | -335 ± 2 | 12 ± 2 |
| C=C([O-])C(=O)C1=[N+]=C1 | 137 ± 9 | 161 ± 9 |
| C=C=O.O=C=C1C=N1 | 56 ± 3 | 169 ± 2 |

---

**CCC(C)=C=C=C(C)Cl**

| product | reaction energy (kJ/mol) | barrier (kJ/mol) |
|---|---|---|
| C=C=C=C=C(C)CC.Cl | 116 ± 3 | 256 ± 3 |
| C=C(Cl)C#CC(C)CC | -14 ± 3 | 272 ± 3 |
| C/C=C(/C)C#CC(C)Cl | -33 ± 3 | 277 ± 3 |

---

**C/C=N/C(=C\S)CCC**

| product | reaction energy (kJ/mol) | barrier (kJ/mol) |
|---|---|---|
| CCC/C(C=S)=N/CC | 20 ± 3 | 129 ± 3 |
| C=C.C=C(CS)/N=C/C | 115 ± 3 | 266 ± 3 |

---

**C#CC(C)(CC)P(N)C=C**

| product | reaction energy (kJ/mol) | barrier (kJ/mol) |
|---|---|---|
| CCC(C)=C=CC/C=P\N | -14 ± 3 | 119 ± 3 |
| CCC(C)=C=CC/C=P/N | -6 ± 3 | 130 ± 3 |
| C=C=C(C)CC.C=CP=N | 106 ± 3 | 154 ± 3 |
| C=C.C=C=C(C)P(N)C=C | 101 ± 3 | 245 ± 3 |
| C#CC(C)(CC)P=N.C=C | 134 ± 3 | 364 ± 3 |
| CCC1(C)C#CCCP1N | 24 ± 3 | 392 ± 3 |

---

**N/N=C(/O)CF**

| product | reaction energy (kJ/mol) | barrier (kJ/mol) |
|---|---|---|
| NNC(=O)CF | -57 ± 2 | 152 ± 2 |
| N=N/C(O)=C/F.[H][H] | 167 ± 2 | 301 ± 2 |
| N=NC(O)CF | 39 ± 2 | 400 ± 2 |